Isomers, calculated energies in eV (gas phase, no zero-point energy; best shapes found; from a machine-learned potential)

| isomer | energy |
|---|---|
| CN(N)C1(C)OCCO1 | 0.00 |
| CN(N)C1COCCO1 | 0.57 ± 0.03 |
| C=C(OCCO)N(C)N | 0.71 ± 0.03 |
| CN1NC1(C)OCCO | 0.84 ± 0.03 |

---

| isomer | energy |
|---|---|
| N=CCN | 0.00 |
| N/C=C/N | 0.10 ± 0.01 |
| N/[C-]=C/[NH3+] | 2.68 ± 0.01 |

---

| isomer | energy |
|---|---|
| N=C=C(O)CN | 0.00 |
| NC[NH+]=C=C[O-] | 0.69 ± 0.02 |
| NCNC#CO | 0.94 ± 0.02 |
| N/C=[NH+]/[C-]=C/O | 1.43 ± 0.02 |
| NC/N=C\[C]O | 1.64 ± 0.02 |

---

| isomer | energy |
|---|---|
| C#CCC1(C)OCC=C(C)S1 | 0.00 |
| C#C/C=C(\C)OC/C=C(/C)S | 0.63 ± 0.03 |
| C#CCC(=C)OCCC(C)=S | 0.86 ± 0.03 |
| C#CCC(C)(S)OCC=C=C | 1.64 ± 0.03 |

---

| isomer | energy |
|---|---|
| CCN1CCCC(C)C1 | 0.00 |
| CCN1CCCC1(C)C | 0.11 ± 0.03 |
| C/C=N/C(C)(C)CCC | 0.27 ± 0.03 |
| CC[NH+]1C[CH-]CC1(C)C | 3.11 ± 0.03 |
| CC[NH+]1CC[CH-]C1(C)C | 3.12 ± 0.03 |

---

| isomer | energy |
|---|---|
| CC1(C=N)CCSC1=O | 0.00 |
| C[C@@]12C=N[C@]1(O)SCC2 | 1.11 ± 0.03 |
| CC1(C([O-])=S)C=[NH+]CC1 | 1.12 ± 0.03 |
| CC(C=N)(C=O)CC=S | 1.42 ± 0.03 |